Computed reactant, transition state and product (gas phase, no zero-point energy; ±0.7 kcal/mol)

CSN1OC(=O)N(C)C1O → CSC(=O)N(C)C(O)N=O

18
reactant, positions in Å
C 0.901 -2.418 2.107
S -0.169 -1.092 1.548
N 0.893 -0.425 0.355
O 1.287 0.907 0.777
C 0.382 1.807 0.255
O 0.404 2.969 0.532
N -0.452 1.129 -0.596
C -1.175 1.868 -1.610
C 0.187 -0.129 -0.916
O -0.658 -1.120 -1.330
H 0.341 -2.951 2.875
H 1.135 -3.091 1.289
H 1.807 -2.005 2.540
H -0.553 2.044 -2.491
H -1.463 2.824 -1.184
H -2.060 1.312 -1.902
H 0.943 -0.008 -1.695
H -1.186 -1.391 -0.564

18
transition state, 54.5 kcal/mol above the reactant
C 1.243 -1.093 2.350
S -0.177 -1.138 1.286
N 0.680 -1.259 -0.351
O 1.559 -0.244 -0.225
C 0.008 0.773 0.567
O 0.209 1.717 1.251
N -0.742 0.620 -0.597
C -0.657 1.774 -1.493
C -0.424 -0.674 -1.184
O -1.521 -1.515 -1.267
H 1.347 -2.052 2.848
H 2.094 -0.839 1.718
H 1.066 -0.295 3.068
H 0.355 1.895 -1.882
H -0.941 2.662 -0.937
H -1.355 1.624 -2.312
H 0.017 -0.557 -2.173
H -2.198 -1.169 -0.679

18
product, 19.9 kcal/mol relative to the reactant
C 0.499 -0.530 2.965
S -0.419 -0.958 1.481
N 0.967 -1.464 -1.470
O 1.871 -0.729 -1.190
C -0.130 0.549 0.560
O 0.241 1.562 1.106
N -0.417 0.481 -0.781
C -0.204 1.717 -1.528
C -0.394 -0.747 -1.523
O -1.371 -1.675 -1.229
H 0.291 -1.319 3.683
H 1.563 -0.482 2.758
H 0.146 0.424 3.342
H 0.857 1.899 -1.702
H -0.609 2.547 -0.958
H -0.727 1.641 -2.477
H -0.505 -0.486 -2.576
H -1.092 -2.200 -0.472

Bond lengths, start to saddle to product (Å; atoms in order): S2–N3 1.73, 1.85, 3.30; O4–C5 1.38, 2.02, 2.95; S2–C5 3.22, 2.05, 1.79